Computed activation energies (electronic energies, gas phase; relative to separate molecules; ±0.8 kcal/mol)

Reactions of O=C=C(F)NO.S=C(Cl)N1CS1

| product | barrier (kcal/mol) | kind |
|---|---|---|
| C=NC(=S)Cl.O=C1SC1(F)NO | 7.3 |  |